Calculated start, saddle point and product (electronic energies, gas phase; ±0.6 kcal/mol)

C=C=C1CN(CO)C1C → C=C=C1CNC1C.C=O (loss of formaldehyde)

Reactant (Å):
C 0.2 -0.3 3.6
C 0.0 -0.4 2.3
C -0.2 -0.4 1.1
C -0.3 -1.5 0.0
N -0.8 -0.4 -0.9
C -0.3 -0.5 -2.3
O -0.9 0.5 -3.1
C -0.3 0.7 -0.0
C 1.0 1.4 -0.4
H 1.2 -0.3 4.1
H -0.6 -0.3 4.3
H 0.6 -1.9 -0.3
H -1.1 -2.2 0.2
H -0.5 -1.5 -2.6
H 0.8 -0.3 -2.4
H -1.8 0.5 -2.9
H -1.1 1.4 0.2
H 0.9 2.0 -1.3
H 1.8 0.6 -0.5
H 1.3 2.0 0.4

Transition state (Å), 41.0 kcal/mol above it:
C -0.2 -0.4 3.6
C -0.2 -0.4 2.3
C -0.3 -0.4 1.0
C -0.5 -1.4 -0.1
N -0.6 -0.2 -1.1
C -0.1 -0.3 -2.5
O -1.3 0.0 -3.1
C -0.1 0.8 -0.0
C 1.3 1.3 -0.2
H 0.8 -0.6 4.1
H -1.1 -0.3 4.2
H 0.3 -2.0 -0.3
H -1.4 -2.0 -0.1
H 0.2 -1.3 -2.7
H 0.7 0.4 -2.7
H -1.6 0.0 -1.8
H -0.9 1.6 0.1
H 1.3 2.0 -1.1
H 2.0 0.5 -0.4
H 1.6 1.8 0.7

Product (Å), at +14.8 kcal/mol:
C 0.4 -0.6 3.6
C -0.0 -0.5 2.4
C -0.5 -0.4 1.2
C -1.0 -1.4 0.1
N -0.7 -0.3 -0.9
C 0.6 -0.3 -3.5
O -0.3 0.1 -4.2
C -0.5 0.7 0.1
C 0.8 1.5 -0.0
H 1.4 -0.9 3.8
H -0.3 -0.5 4.5
H -0.5 -2.3 -0.0
H -2.1 -1.6 0.2
H 0.8 -1.3 -3.3
H 1.2 0.4 -3.0
H -1.4 -0.1 -1.5
H -1.4 1.3 0.3
H 0.7 2.2 -0.9
H 1.6 0.9 -0.2
H 0.9 2.2 0.9

Changing bonds at start, saddle and product (Å; atoms numbered as listed): N5–C6 1.43, 1.53, 2.84; O7–H16 0.96, 1.40, 2.86; N5–H16 2.40, 1.19, 1.01


CC/C(SC)=C(/Cl)C(N)S → CC/C(SC)=C(/Cl)C([NH3+])[S-] ([1,3] hydrogen shift)

Reactant (Å):
C -1.4 -1.2 -1.1
C -1.2 -0.2 0.0
C 0.0 0.6 -0.2
S -0.1 2.0 -1.3
C -1.9 2.3 -1.4
C 1.2 0.4 0.3
Cl 2.6 1.3 -0.1
C 1.6 -0.8 1.2
N 2.5 -0.5 2.3
S 2.4 -2.1 0.2
H -0.6 -1.9 -1.2
H -2.3 -1.8 -1.0
H -1.5 -0.7 -2.1
H -2.1 0.4 0.2
H -1.1 -0.8 1.0
H -2.0 3.1 -2.1
H -2.4 1.4 -1.8
H -2.3 2.6 -0.4
H 0.7 -1.2 1.6
H 3.3 -0.2 2.0
H 2.0 0.2 2.9
H 2.6 -2.9 1.2

Transition state (Å), 30.5 kcal/mol above it:
C -1.4 -1.2 -1.2
C -1.2 -0.2 -0.0
C 0.0 0.6 -0.2
S -0.0 2.0 -1.3
C -1.8 2.4 -1.4
C 1.2 0.3 0.3
Cl 2.6 1.2 -0.1
C 1.4 -0.9 1.2
N 2.5 -0.8 2.2
S 2.1 -2.4 0.3
H -0.6 -1.8 -1.3
H -2.3 -1.7 -1.1
H -1.5 -0.6 -2.1
H -2.1 0.4 0.1
H -1.1 -0.8 0.9
H -1.8 3.2 -2.1
H -2.4 1.5 -1.9
H -2.2 2.7 -0.5
H 0.5 -1.2 1.7
H 3.2 -0.0 1.9
H 2.2 -0.6 3.1
H 2.9 -1.9 1.7

Product (Å), at +20.0 kcal/mol:
C -1.4 -1.1 -1.3
C -1.2 -0.3 -0.0
C 0.0 0.6 -0.2
S -0.1 2.0 -1.2
C -1.8 2.4 -1.3
C 1.2 0.2 0.3
Cl 2.6 1.2 -0.1
C 1.5 -1.1 1.0
N 2.6 -0.8 2.1
S 2.1 -2.4 0.1
H -0.6 -1.8 -1.4
H -2.3 -1.8 -1.2
H -1.5 -0.5 -2.2
H -2.1 0.3 0.1
H -1.1 -0.9 0.8
H -1.9 3.3 -1.9
H -2.4 1.6 -1.7
H -2.2 2.6 -0.3
H 0.6 -1.3 1.6
H 3.4 -0.5 1.6
H 2.3 -0.0 2.8
H 2.8 -1.7 2.5

Bond lengths, start to saddle to product (Å; atoms in order): S10–H22 1.34, 1.69, 2.63; N9–H22 2.67, 1.28, 1.02


CC1(C(=O)O)CCCS1 → CC(CCC=S)=C(O)O

Reactant (Å):
C -2.0 -0.4 0.3
C -0.6 0.0 0.1
C -0.4 1.4 0.7
O 0.7 1.8 1.1
O -1.5 2.2 0.6
C 0.4 -1.0 0.6
C 1.6 -1.1 -0.3
C 1.5 -0.0 -1.4
S -0.2 0.2 -1.7
H -2.2 -1.4 -0.2
H -2.3 -0.5 1.3
H -2.7 0.3 -0.2
H -1.2 3.1 0.9
H -0.1 -1.9 0.8
H 0.8 -0.6 1.6
H 1.5 -2.1 -0.9
H 2.6 -1.1 0.2
H 2.0 -0.3 -2.3
H 1.9 0.9 -1.0

Transition state (Å), 63.4 kcal/mol above it:
C -2.1 -0.5 0.3
C -0.7 -0.0 0.3
C -0.4 1.3 0.5
O 0.9 1.7 0.5
O -1.3 2.3 0.6
C 0.4 -1.0 0.7
C 1.6 -1.1 -0.4
C 1.4 -0.0 -1.4
S -0.2 0.1 -1.9
H -2.2 -1.4 -0.3
H -2.4 -0.7 1.4
H -2.8 0.3 -0.0
H -0.8 3.1 0.5
H -0.0 -2.0 0.8
H 0.8 -0.7 1.6
H 1.5 -2.1 -0.9
H 2.6 -1.1 0.1
H 2.2 0.5 -1.9
H 1.3 1.1 -0.3

Product (Å), at +42.4 kcal/mol:
C -1.8 -0.7 0.6
C -0.5 0.1 0.6
C -0.5 1.4 0.7
O 0.6 2.2 0.6
O -1.6 2.2 0.8
C 0.7 -0.7 0.6
C 1.0 -1.4 -0.7
C 1.4 -0.3 -1.7
S 0.5 0.2 -2.9
H -1.9 -1.3 -0.3
H -1.9 -1.3 1.5
H -2.7 0.0 0.7
H -1.4 3.1 0.6
H 0.6 -1.5 1.4
H 1.6 -0.2 0.9
H 0.2 -1.9 -1.1
H 1.9 -2.1 -0.6
H 2.4 0.1 -1.6
H 1.4 1.7 0.4

Changing bonds at start, saddle and product (Å; atoms numbered as listed): C2–S9 1.83, 2.22, 3.71; C8–H19 1.09, 1.61, 2.95; O4–H19 2.60, 1.08, 0.96